Computed reactions and barriers (electronic energies, gas phase; reactants and products apart; closed-shell steps only; from a machine-learned potential)

C[C@@:2]1(C(F)=[CH2:1])OC(=N)O[C@@H:3]1[OH:4]>>C/[C:2](OC(=N)O[CH:3]=[O:4])=C(/F)[CH3:1]
broken C2–C3, O4–H5; formed C1–H5
Ea = 41.8 ± 0.8 kcal/mol, energy change 4.4 ± 0.8 kcal/mol

C=C(F)[C@]1(C)OC(=[NH:1])[O:2][C@@H:3]1[OH:4]>>C=C(F)C(C)(OC([NH2:1])=[O:2])[CH:3]=[O:4]
broken O2–C3, O4–H5; formed N1–H5
Ea = 46.0 ± 0.8 kcal/mol, energy change -11.3 ± 0.8 kcal/mol

C=C(F)[C@]1(C)OC(=N)[O:1][C@@H:2]1[OH:3]>>C=C(F)C(C)(OC(=N)[OH:1])[CH:2]=[O:3]
broken O1–C2, O3–H4; formed O1–H4
Ea = 54.7 ± 0.8 kcal/mol, energy change 9.6 ± 0.8 kcal/mol

C=C(F)[C@@:1]1([CH3:2])[C@@H](O)OC(=[NH:4])[O:3]1>>C=C(F)[C:1](C(O)OC(=[O:3])[NH2:4])=[CH2:2]
broken C1–O3, C2–H5; formed N4–H5
Ea = 56.9 ± 0.8 kcal/mol, energy change -12.8 ± 0.8 kcal/mol

C=C(F)[C@@:1]1([CH3:2])[C@@H](O)OC(=N)[O:3]1>>C=C(F)[C:1](C(O)OC(=N)[OH:3])=[CH2:2]
broken C1–O3, C2–H4; formed O3–H4
Ea = 72.8 ± 0.8 kcal/mol, energy change 7.6 ± 0.8 kcal/mol

C=C(F)[C@]1(C)O[C:1](=N)[O:2][C@@H:3]1O>>C=C(F)C(C)(O[CH:1]=N)[C:3](O)=[O:2]
broken C1–O2, C3–H4; formed C1–H4
Ea = 82.4 ± 0.8 kcal/mol, energy change -2.1 ± 0.8 kcal/mol

---

F[C@@H]1CN[NH:3][C@@H:2]1[OH:1]>>FC(CN[NH2:3])[CH:2]=[O:1]
broken O1–H4, C2–N3; formed N3–H4
Ea = 42.1 ± 0.5 kcal/mol, energy change 10.1 ± 0.5 kcal/mol

F[C@@H]1CN[NH:3][C@@H:2]1[OH:1]>>FC1CN[N:3]=[CH:2]1.[OH2:1]
broken O1–C2, N3–H4; formed O1–H4
Ea = 61.8 ± 0.5 kcal/mol, energy change 2.4 ± 0.5 kcal/mol

O[C@H]1NN[CH2:1][C@H:2]1[F:3]>>OC1NN[CH:1]=[CH:2]1.[FH:3]
broken C1–H4, C2–F3; formed F3–H4
Ea = 68.2 ± 0.5 kcal/mol, energy change 7.5 ± 0.5 kcal/mol

O[C@H:1]1NNC[C@H:2]1[F:3]>>O[C:1]1([F:3])NNC[CH2:2]1
broken C1–H4, C2–F3; formed C1–F3, C2–H4
Ea = 75.1 ± 0.6 kcal/mol, energy change -14.2 ± 0.5 kcal/mol

O[C@H]1NN[CH2:1][C@H:2]1[F:3]>>O[C@H]1NN[C@@H:1]([F:3])[CH2:2]1
broken C1–H4, C2–F3; formed C1–F3, C2–H4
Ea = 79.7 ± 0.5 kcal/mol, energy change -8.8 ± 0.5 kcal/mol

F[C@@H]1CNN[C@@H:2]1[OH:1]>>FC1CNN[C:2]1=[O:1].[H:3][H:4]
broken O1–H3, C2–H4; formed H3–H4
Ea = 82.3 ± 0.6 kcal/mol, energy change 12.8 ± 0.5 kcal/mol

---

C1CC(C[CH2:1][CH2:2][Cl:3])C1>>C1CC(C[CH:1]=[CH2:2])C1.[ClH:3]
broken C1–H4, C2–Cl3; formed Cl3–H4
Ea = 60.8 ± 0.6 kcal/mol, energy change 19.1 ± 0.6 kcal/mol

ClCC[CH2:1][CH:2]1CC[CH2:3]1>>ClCC/[CH:1]=[CH:2]/CC[CH3:3]
broken C1–H4, C2–C3; formed C3–H4
Ea = 69.7 ± 2.1 kcal/mol, energy change -5.1 ± 0.6 kcal/mol

C(C[CH2:1][Cl:2])C1CC[CH2:3]1>>C1C[CH2:1][C@@H:3]2CC[C@@H]12.[ClH:2]
broken C1–Cl2, C3–H4; formed C1–C3, Cl2–H4
Ea = 83.7 ± 0.6 kcal/mol, energy change 21.6 ± 0.6 kcal/mol

---

NC(C[CH:1]=[O:2])N[SH:3]>>N[C@H]1C[C@@H:1]([OH:2])[S:3]N1
broken S3–H4; formed C1–S3, O2–H4
Ea = 43.1 ± 0.5 kcal/mol, energy change -10.3 ± 0.5 kcal/mol

O=CCC([NH2:1])[NH:2]S>>O=CCC([NH3+:1])[N-:2]S
broken N2–H3; formed N1–H3
Ea = 49.8 ± 0.5 kcal/mol, energy change 42.0 ± 0.5 kcal/mol

SNC(C[CH:2]=[O:3])[NH2:1]>>SN[C@@H]1C[C@@H:2]([OH:3])[NH:1]1
broken N1–H4; formed N1–C2, O3–H4
Ea = 56.5 ± 0.5 kcal/mol, energy change 12.3 ± 0.5 kcal/mol

O=CC[CH:2]([NH2:1])[NH:3]S>>O=CC[CH:2]=[NH:1].S[NH2:3]
broken N1–H4, C2–N3; formed N3–H4
Ea = 60.5 ± 0.5 kcal/mol, energy change 19.2 ± 0.5 kcal/mol

NC(NS)[CH2:1]C=[O:2]>>NC(NS)/[CH:1]=C\[OH:2]
broken C1–H3; formed O2–H3
Ea = 75.5 ± 0.5 kcal/mol, energy change 5.0 ± 0.5 kcal/mol

---

CC[C:1]#C[CH2:2][C:3](C)(C)[CH3:4]>>CC[CH:1]=C=[CH2:2].C[C:3](C)=[CH2:4]
broken C2–C3, C4–H5; formed C1–H5
Ea = 64.3 ± 0.4 kcal/mol, energy change 27.0 ± 0.4 kcal/mol

CC(C)(C)C[C:3]#C[CH2:2][CH3:1]>>CC(C)(C)C[C:3](=C=[CH2:2])[CH3:1]
broken C1–C2; formed C1–C3
Ea = 83.9 ± 2.0 kcal/mol, energy change 2.8 ± 0.4 kcal/mol

CCC#C[CH2:1][C:2](C)(C)[CH3:3]>>CCC#C[CH3:1].C[C:2](C)=[CH2:3]
broken C1–C2, C3–H4; formed C1–H4
Ea = 104.0 ± 0.4 kcal/mol, energy change 23.5 ± 0.4 kcal/mol

CC(C)(C)C[C:3]#[C:2]C[CH3:1]>>CC(C)(C)C[CH:3]=[C:2]1C[CH2:1]1
broken C1–H4; formed C1–C2, C3–H4
Ea = 107.6 ± 0.4 kcal/mol, energy change 9.0 ± 0.4 kcal/mol

CC(C)(C)CC#[C:3][CH2:2][CH3:1]>>CC(C)(C)CC#[CH:3].[CH2:1]=[CH2:2]
broken C1–H4, C2–C3; formed C3–H4
Ea = 113.9 ± 0.4 kcal/mol, energy change 29.6 ± 0.4 kcal/mol

---

C[C@@H]1N[C@H]1/C(=N/C=[CH2:1])[NH2:2]>>C[C@@H]1N[C@H]1C(/N=C\[CH3:1])=[NH:2]
broken N2–H3; formed C1–H3
Ea = 31.4 ± 0.6 kcal/mol, energy change 3.8 ± 0.6 kcal/mol

C=C/[N:1]=C(\N)[C@@H:2]1[NH:3][C@H:4]1C>>C=C[NH:1]/C(N)=[CH:2]\[N:3]=[CH:4]\C
broken C2–C4, N3–H5; formed N1–H5
Ea = 50.2 ± 0.6 kcal/mol, energy change -5.2 ± 0.6 kcal/mol

C=C/N=C(\N)[C@@H:1]1[NH:2][C@H:3]1C>>C=C/N=C(\N)[CH2:1][C:3](C)=[NH:2]
broken C1–N2, C3–H4; formed C1–H4
Ea = 63.2 ± 2.1 kcal/mol, energy change -17.2 ± 0.6 kcal/mol

---

C1O[C@@H]1[C@H]1C[NH:3]1.C[C:1](C(=N)F)=[NH:2]>>C[C@:1](C(=N)F)([NH2:2])[N:3]1C[C@@H]1[C@@H]1CO1
broken N3–H4; formed C1–N3, N2–H4
Ea = 38.8 ± 0.8 kcal/mol, energy change -16.2 ± 0.8 kcal/mol

---

CO/[C:4](C)=C\[O:3][CH2:2][CH2:1]C>>CO[CH:4](C)C=[O:3].C[CH:1]=[CH2:2]
broken C1–H5, C2–O3; formed C4–H5
Ea = 49.4 ± 0.4 kcal/mol, energy change 7.9 ± 0.4 kcal/mol

CCCO/[CH:1]=C(/C)[O:2][CH3:3]>>CCCO[CH:1](C(C)=[O:2])[CH3:3]
broken O2–C3; formed C1–C3
Ea = 72.3 ± 0.4 kcal/mol, energy change -24.1 ± 0.4 kcal/mol

CCCO/C=[C:1](/[CH3:2])[O:3]C>>CCCOC=[C:1]=[CH2:2].C[OH:3]
broken C1–O3, C2–H4; formed O3–H4
Ea = 82.3 ± 0.4 kcal/mol, energy change 31.4 ± 0.4 kcal/mol